Computed barriers for different R in [R]c1ccc[nH]1 with hydrogen fluoride (addition) (gas phase, no zero-point energy; relative to separate molecules; lowest routes found; ±0.6 kcal/mol)

R = cyclopropyl: F.c1c[nH]c(C2CC2)c1 → FC1CC=C(C2CC2)N1

barrier, reaction energy (kcal/mol)
R = 2-hydroxyethyl, 41.9, 3.5
R = ethyl, 42.1, 2.7
R = hydroxy, 42.5, 0.0
R = cyclopropyl, 43.1, 3.0
R = trimethylsilyl, 43.3, 5.8
R = silyl, 44.5, 6.0
R = carbamoyl, 46.1, 8.4
R = acetyl, 46.3, 8.5